[4+2] cycloaddition, calculated barrier and reaction energy (gas phase, electronic energies; relative to separate molecules; closed-shell steps only; machine-learned potential, ±1 kcal/mol)

(barrier, reaction energy; kcal/mol)
- C#Cc1nnn(O)c1C.O=C(O)C#CF → Cc1c(C2=CC(F)=C=C(O)O2)nnn1O: 18.6, -47.4
- C=C/C(S)=C/C.N=C(Cl)C=C=O → C/C=C(\S)C1CC(=O)C=C(Cl)N1: 24.8, -38.6
- C=C(F)C(=C)Br.COc1nccnn1 → C=C(F)[C@@]1(Br)C[C@]2(OC)N=C[C@H]1N=N2: 26.6, -11.2
- C=CO/C=N\C.CC(Cl)c1ncco1 → C/N=C\O[C@@H]1C[C@@H]2C=N[C@@]1([C@H](C)Cl)O2: 28.3, -8.5
- C=C(F)C(=C)Br.COc1nccnn1 → COC1=N[C@@H]2CC(F)=C(Br)C[C@@H]2N=N1: 36.9, -18.6
- C=C1C/C1=N/O.CC1=NOC1=O → CC1=NOC12OCC1=C(C1)N2O: 43.2, 15.5